Calculated start, saddle point and product (electronic energies, gas phase; machine-learned potential, ±2 kJ/mol)

C/C=C(\N)C(C)(O)O → C/C=C(\N)C(C)=O.O (loss of water)

19
reactant, positions in Å
C 0.96 1.13 2.33
C -0.00 0.48 1.39
C 0.31 -0.02 0.19
N 1.58 0.06 -0.42
C -0.71 -0.66 -0.73
C -0.92 0.14 -2.00
O -1.90 -0.81 -0.01
O -0.23 -1.94 -1.15
H 0.79 0.78 3.35
H 2.00 0.92 2.09
H 0.84 2.22 2.34
H -1.04 0.42 1.68
H 2.32 0.30 0.22
H 1.80 -0.77 -0.94
H -1.31 1.12 -1.75
H -1.63 -0.39 -2.64
H 0.02 0.26 -2.54
H -2.56 -1.13 -0.64
H -0.18 -2.47 -0.35

19
transition state, 195 kJ/mol above the reactant
C 0.91 1.45 2.12
C 0.05 0.69 1.15
C 0.51 -0.07 0.15
N 1.84 -0.25 -0.23
C -0.40 -0.79 -0.82
C -1.01 0.09 -1.88
O -1.67 -1.39 0.10
O -0.01 -2.00 -1.19
H 0.78 1.08 3.13
H 1.97 1.39 1.87
H 0.64 2.51 2.12
H -1.02 0.74 1.29
H 2.51 -0.04 0.49
H 1.98 -1.18 -0.61
H -1.53 0.94 -1.45
H -1.67 -0.50 -2.52
H -0.19 0.46 -2.49
H -2.49 -1.27 -0.40
H -1.06 -2.24 -0.41

19
product, -16 kJ/mol relative to the reactant
C 2.00 2.18 0.93
C 0.78 1.46 0.44
C 0.76 0.13 0.27
N 1.85 -0.70 0.48
C -0.45 -0.58 -0.23
C -1.67 0.20 -0.64
O -2.88 -2.90 -1.24
O -0.42 -1.80 -0.29
H 2.16 2.01 2.00
H 2.89 1.83 0.41
H 1.92 3.25 0.78
H -0.11 2.03 0.22
H 2.48 -0.41 1.21
H 1.60 -1.67 0.53
H -2.05 0.77 0.20
H -2.43 -0.49 -0.98
H -1.42 0.90 -1.43
H -2.89 -3.85 -1.34
H -1.99 -2.70 -0.91

Bond lengths, start to saddle to product (Å; atoms in order): C5–O7 1.40, 1.69, 3.51; O8–H19 0.96, 1.33, 1.91; O7–H19 2.42, 1.16, 0.97


CC1=NC(=S)C1C → C/C=C(\C)N=C=S (ring opening)

14
reactant, positions in Å
C 1.90 -0.48 0.66
C 0.54 0.07 0.75
N 0.12 1.06 1.49
C -1.20 0.93 0.93
S -2.55 1.76 1.15
C -0.77 -0.25 0.05
C -0.86 -0.06 -1.45
H 1.89 -1.54 0.90
H 2.57 0.05 1.34
H 2.27 -0.38 -0.36
H -1.21 -1.20 0.37
H -1.91 -0.05 -1.75
H -0.41 0.88 -1.74
H -0.36 -0.87 -1.98

14
transition state, 107 kJ/mol above the reactant
C 1.83 0.03 0.44
C 0.39 -0.02 0.82
N -0.09 0.59 1.95
C -1.19 0.94 1.32
S -2.35 2.01 1.13
C -0.70 -0.46 0.05
C -0.74 -0.52 -1.45
H 2.28 -0.96 0.61
H 2.36 0.76 1.03
H 1.94 0.26 -0.61
H -1.41 -1.08 0.58
H -1.74 -0.27 -1.79
H -0.05 0.19 -1.90
H -0.51 -1.52 -1.82

14
product, -77 kJ/mol relative to the reactant
C 1.60 0.49 0.24
C 0.13 0.28 0.41
N -0.39 0.95 1.52
C -1.33 1.27 2.18
S -2.50 1.75 3.12
C -0.69 -0.46 -0.36
C -0.31 -1.23 -1.58
H 2.13 0.16 1.12
H 1.81 1.55 0.11
H 1.98 -0.04 -0.63
H -1.73 -0.49 -0.07
H -0.88 -0.89 -2.44
H 0.75 -1.14 -1.82
H -0.53 -2.29 -1.44

Changing bonds at start, saddle and product (Å; atoms numbered as listed): C4–C6 1.53, 1.96, 3.13


C/C(=C\Cl)CC(C)O → C=C(C)CCl.CC=O (loss of acetaldehyde)

19
reactant, positions in Å
C 0.82 -1.69 -1.07
C 0.10 -0.39 -1.19
C 0.24 0.47 -2.20
Cl 1.29 0.21 -3.55
C -0.84 -0.02 -0.07
C -0.10 0.40 1.20
C -1.06 0.80 2.30
O 0.73 1.53 0.95
H 1.48 -1.86 -1.92
H 0.11 -2.51 -1.01
H 1.42 -1.72 -0.16
H -0.30 1.39 -2.27
H -1.48 -0.87 0.16
H -1.48 0.81 -0.37
H 0.52 -0.43 1.55
H -1.70 -0.04 2.57
H -1.69 1.62 1.96
H -0.52 1.12 3.18
H 1.23 1.36 0.15

19
transition state, 193 kJ/mol above the reactant
C 0.73 -1.76 -1.16
C -0.04 -0.48 -1.10
C 0.49 0.71 -1.67
Cl 1.83 0.57 -2.80
C -1.03 -0.28 -0.14
C 0.06 0.47 1.27
C -1.04 0.96 2.19
O 0.84 1.36 0.77
H 0.86 -2.08 -2.19
H 0.23 -2.54 -0.59
H 1.73 -1.60 -0.75
H -0.22 1.45 -2.01
H -1.48 -1.15 0.33
H -1.69 0.57 -0.26
H 0.53 -0.47 1.60
H -1.76 0.17 2.42
H -1.55 1.80 1.74
H -0.58 1.29 3.12
H 0.88 1.17 -0.57

19
product, 52 kJ/mol relative to the reactant
C 0.72 -1.60 -0.92
C -0.22 -0.47 -1.19
C 0.37 0.75 -1.83
Cl 0.99 0.39 -3.47
C -1.51 -0.50 -0.87
C 0.58 0.62 1.92
C -0.75 0.96 2.49
O 1.23 1.35 1.20
H 1.15 -1.98 -1.84
H 0.21 -2.42 -0.40
H 1.56 -1.26 -0.30
H -0.37 1.54 -1.94
H -1.95 -1.37 -0.39
H -2.17 0.33 -1.09
H 0.98 -0.38 2.19
H -1.47 0.19 2.20
H -1.08 1.94 2.14
H -0.69 0.95 3.58
H 1.21 1.12 -1.26

Changing bonds at start, saddle and product (Å; atoms numbered as listed): C5–C6 1.53, 1.93, 3.66; O8–H19 0.96, 1.36, 2.46; C3–H19 2.70, 1.26, 1.09